[4+2] cycloaddition, calculated reaction energy and barrier (electronic energies, gas phase; relative to separate molecules; from a machine-learned potential, ±0.04 eV)

(reaction energy, barrier; eV)
CC(=S)C#CCl.NC(=S)/C=C/Cl | CC1=C=C(Cl)C(N)(/C=C/Cl)SS1 | -0.55 | 0.55
C=CC1=CB1.S=C1SC12CS2 | B1C2=CCS[C@]3(S[C@@]34CS4)[C@H]12 | -0.70 | 1.03
C=C/C(C)=C/Cl.CN1CC1=C=N | CC1=CCC(=N)[C@]2(CN2C)[C@H]1Cl | -2.85 | 1.14
C#C/C=C\CC.C#CCF | CCC1C=C=CC(CF)=C1 | -1.40 | 1.36
P/C=C\CSCl.S=C1C=C(Br)N1 | P[C@H]1[C@@H](CSCl)SC2=C[C@]1(Br)N2 | 0.34 | 1.59
C#CC#CC.N#CC/C=N/O | CC1=C=C=CC(C/C=N/O)=N1 | -0.82 | 1.68